Computed reactions, easiest found (gas phase, no zero-point energy; products apart)

C=C1CN(O)CS1

| product | barrier (kcal/mol) | reaction energy (kcal/mol) | kind |
|---|---|---|---|
| CC1=[S+]CN([O-])C1 | 41.7 ± 0.5 | +37.9 ± 2.1 | [1,5] hydrogen shift |
| C=C1C=NCS1.O | 57.4 ± 0.5 | -30.7 ± 0.5 | loss of water |
| C=C1CN(CO)S1 | 64.2 ± 0.7 | -3.1 ± 0.5 |  |
| C=NO.S=C1CC1 | 70.5 ± 0.5 | +44.2 ± 0.5 |  |
| C=C(C)SCN=O | 106.7 ± 0.5 | +18.7 ± 0.5 |  |
| C=C(CN=O)SC | 106.9 ± 0.5 | +19.3 ± 0.5 |  |

* * *

CP1#CC=CO1

| product | barrier (kcal/mol) | reaction energy (kcal/mol) | kind |
|---|---|---|---|
| CP=C=CC=O | 3.5 ± 0.4 | -13.5 ± 0.4 | ring opening |
| Cc1ccop1 | 21.0 ± 0.4 | -58.0 ± 0.4 | [1,2] shift of a group |
| C1=CC2CP2O1 | 27.1 ± 0.4 | -39.5 ± 0.4 |  |

* * *

CC(CC=O)OC(O)=S

| product | barrier (kcal/mol) | reaction energy (kcal/mol) | kind |
|---|---|---|---|
| CC(CC=O)OC(=O)S | 29.1 ± 0.6 | -5.5 ± 0.6 | [1,3] hydrogen shift |
| C/C=C/C=O.O=C(O)S | 38.5 ± 0.6 | +7.5 ± 0.6 |  |
| CC(O)CC=O.O=C=S | 43.2 ± 0.6 | -7.4 ± 0.6 |  |
| C=CCC=O.O=C(O)S | 43.5 ± 0.6 | +14.0 ± 0.6 |  |
| C[C@H]1C=CO[C@](O)(S)O1 | 45.6 ± 0.7 | +12.2 ± 0.6 |  |
| C/C=C\C=O.OC(O)=S | 60.7 ± 0.6 | +15.2 ± 0.6 |  |